Easiest reactions found, calculated (electronic energies, gas phase; products apart)

Reactions of C=CC(O/C=C\Br)C(C)(C)C
→ CC(C)(C)/C=C/CC(Br)C=O: activation energy 125 ± 3 kJ/mol; reaction energy -78 ± 3 kJ/mol
→ CC(C)(C)/C=C\CC(Br)C=O: activation energy 149 ± 3 kJ/mol; reaction energy -63 ± 3 kJ/mol
→ C/C=C/C(C)(C)C.O=C=CBr: activation energy 203 ± 3 kJ/mol; reaction energy 49 ± 3 kJ/mol
→ CC(C)(C)[C@@H]1O[C@@H]2C[C@H]1[C@@H]2Br: activation energy 220 ± 9 kJ/mol; reaction energy -27 ± 3 kJ/mol
→ C/C=C\O/C=C\Br.C=C(C)C: activation energy 278 ± 3 kJ/mol; reaction energy 95 ± 3 kJ/mol
→ C=C[C@@H]1O[C@H](CBr)CC1(C)C: activation energy 380 ± 3 kJ/mol; reaction energy -82 ± 3 kJ/mol
→ C=CBr.C=CC(=O)C(C)(C)C: activation energy 403 ± 4 kJ/mol; reaction energy 15 ± 3 kJ/mol

---

Reactions of C=CC(O/C=C/C#N)C(C)C
→ CC(C)/C=C\CC(C#N)C=O: activation energy 145 ± 3 kJ/mol; reaction energy -43 ± 3 kJ/mol

---

Reactions of C=CC(O/C=C/OC)C(F)(F)F
→ COC(C=O)C/C=C\C(F)(F)F: activation energy 135 ± 4 kJ/mol; reaction energy -81 ± 4 kJ/mol
→ C=C=CC(F)(F)F.COCC=O: activation energy 236 ± 4 kJ/mol; reaction energy 73 ± 4 kJ/mol
→ C=C[C@@H]1O[C@H](F)[C@H](OC)C1(F)F: activation energy 405 ± 4 kJ/mol; reaction energy -58 ± 4 kJ/mol